Computed barriers and reaction energies (electronic energies, gas phase; products apart; machine-learned potential, ±0.6 kcal/mol)

C[C@H](CCl)[C@H:1]1N(N)C[S:2]1>>CC(CCl)/[CH:1]=[N+](/N)C[S-:2]
broken C1–S2
reaction energy 16.6 kcal/mol, Ea = 32.0 kcal/mol

C[C@H](CCl)[C@H]1N(N)[CH2:2][S:1]1>>C[C@H](CCl)[C@@H]([N+](N)=[CH2:2])[S-:1]
broken S1–C2
reaction energy 16.5 kcal/mol, Ea = 37.2 kcal/mol

C[C@@H:1]([C@@H]1SCN1N)[CH2:2][Cl:3]>>C[C:1](C1SCN1N)=[CH2:2].[ClH:3]
broken C1–H4, C2–Cl3; formed Cl3–H4
reaction energy 17.4 kcal/mol, Ea = 61.7 kcal/mol

C[C@H](CCl)[C@@H:1]1SCN1[NH2:2]>>CC(CCl)[C-:1]1SCN1[NH3+:2]
broken C1–H3; formed N2–H3
reaction energy 67.2 kcal/mol, Ea = 69.7 kcal/mol

C[C@H:1](CCl)[C@@H:2]1SC[N:3]1N>>C/[C:1](CCl)=[CH:2]\SC[NH:3]N
broken C1–H4, C2–N3; formed N3–H4
reaction energy -2.0 kcal/mol, Ea = 71.1 kcal/mol